Calculated reactions, lowest barriers found (gas phase, no zero-point energy; products apart; closed-shell steps only; machine-learned potential)

From C=C(Cl)OC(C)(S)OC(N)=O

| product | barrier (kcal/mol) | reaction energy (kcal/mol) |
|---|---|---|
| C=C(Cl)OC(C)=S.NC(=O)O | 17.1 ± 0.8 | 2.0 ± 0.8 |
| CC(=O)Cl.CC(=S)OC(N)=O | 27.6 ± 0.8 | -11.0 ± 0.8 |
| CC(=O)S.NC(=O)CC(=O)Cl | 41.9 ± 0.8 | -16.4 ± 0.8 |
| C=C(O)Cl.CC(=S)OC(N)=O | 43.2 ± 0.8 | 9.6 ± 0.8 |
| C=C(Cl)OC(N)=O.CC(=O)S | 44.5 ± 0.8 | -0.2 ± 0.8 |
| C=C(Cl)OC(C)(S)OC(=N)O | 54.9 ± 0.8 | 21.6 ± 0.8 |

* * *

From CN1COCC(N)N1

| product | barrier (kcal/mol) | reaction energy (kcal/mol) |
|---|---|---|
| CN1COCC=N1.N | 57.7 ± 0.6 | 8.1 ± 0.6 |
| CN(N)COCC=N | 61.9 ± 0.6 | 14.7 ± 0.6 |
| C=NCOCC(N)N | 73.6 ± 0.6 | -7.8 ± 0.6 |
| C[NH+]1COC[C-](N)N1 | 74.9 ± 0.6 | 73.9 ± 0.6 |
| CN1CO[CH-]C([NH3+])N1 | 76.1 ± 0.6 | 73.0 ± 0.6 |
| CN1COCC1(N)N | 95.0 ± 0.6 | -22.2 ± 0.6 |
| NC1COCNCN1 | 100.0 ± 2.1 | -18.9 ± 0.6 |